[1,5] hydrogen shift: 6 computed examples (gas phase, no zero-point energy; closed-shell steps only)

(barrier; eV)
C/C=N/C(=C\S)CCC | CCC/C(C=S)=N/CC | 1.34 ± 0.03
NN[SiH]1CN=C=CO1 | [NH-]N[SiH]1C[N+]#CCO1 | 1.70 ± 0.09
C=C=C(F)C1=C(P)C1 | C#C/C(F)=C1/CC1P | 2.03 ± 0.02
CC#C/C(C)=N/CCC | C=C=C=C(C)NCCC | 2.43 ± 0.03
C=C(N=C=O)/C(S)=C/[SiH3] | C/C(N=C=O)=C(/S)C=[SiH2] | 2.62 ± 0.03
NC(=O)/C=C/NO | N/C(O)=C/C=N\O | 3.15 ± 0.02